Easiest reactions found, calculated (gas phase, no zero-point energy; relative to separate molecules; products apart, ions in contact; closed-shell steps only; machine-learned potential)

Reactions of CS(=O)CF.[CH2-][S+](C)C
1. C/S([O-])=C/F.C[S+](C)C; reaction energy +9.2 ± 0.6 kcal/mol; barrier 16.0 ± 0.6 kcal/mol  (hydrogen transfer between molecules)
2. C=S([O-])CF.C[S+](C)C; reaction energy +7.5 ± 0.7 kcal/mol; barrier 16.6 ± 0.6 kcal/mol  (hydrogen transfer between molecules)

Reactions of N=C1O[C@H](CO)[C@H]1N
1. N/C=C/CO.N=C=O; reaction energy -6.2 ± 0.6 kcal/mol; barrier 45.9 ± 0.6 kcal/mol  (retro-[2+2] cycloaddition)
2. N[C@@H]1[C@H]2CO[C@]1(N)O2; reaction energy +8.7 ± 0.6 kcal/mol; barrier 65.0 ± 0.6 kcal/mol
3. N#C[C@H](N)[C@H](O)CO; reaction energy -12.9 ± 0.6 kcal/mol; barrier 65.8 ± 0.6 kcal/mol
4. C=C1OC(=N)C1N.O; reaction energy +14.6 ± 0.6 kcal/mol; barrier 80.9 ± 0.6 kcal/mol  (loss of water)
5. N=C=C(N)C(O)CO; reaction energy +15.3 ± 0.6 kcal/mol; barrier 88.2 ± 0.6 kcal/mol

Reactions of CN1CNC1C#CF
1. C=NCNC=C=CF; reaction energy -29.0 ± 0.6 kcal/mol; barrier 28.8 ± 0.6 kcal/mol
2. C[N+]12CNC1[C-]=C2F; reaction energy +32.6 ± 0.6 kcal/mol; barrier 43.7 ± 0.6 kcal/mol  (ring closure (ring of 4))
3. C/N=C\C#CF.C=N; reaction energy +4.9 ± 0.6 kcal/mol; barrier 48.9 ± 2.1 kcal/mol  (retro-[2+2] cycloaddition)
4. C#CF.CN1C=NC1; reaction energy +16.2 ± 0.6 kcal/mol; barrier 55.6 ± 0.6 kcal/mol

Reactions of C=CC(C=C)/C(Cl)=C(\O)F
1. C=C[C@H]1[C@H](C)[C@]1(Cl)C(=O)F; reaction energy -21.9 ± 0.7 kcal/mol; barrier 21.5 ± 0.7 kcal/mol
2. C=C[C@H]1[C@H](C)[C@@]1(Cl)C(=O)F; reaction energy -22.2 ± 0.7 kcal/mol; barrier 37.2 ± 0.7 kcal/mol
3. C=C.C=C/C=C(\Cl)C(=O)F; reaction energy -5.5 ± 0.7 kcal/mol; barrier 44.4 ± 0.7 kcal/mol  (loss of ethylene)
4. C=C[C@H]1CC[C@@]1(Cl)C(=O)F; reaction energy -24.8 ± 0.7 kcal/mol; barrier 44.6 ± 0.7 kcal/mol
5. C=CC(C=C)C(Cl)=C=O.F; reaction energy +11.1 ± 0.7 kcal/mol; barrier 51.9 ± 0.7 kcal/mol  (loss of hydrogen fluoride)
6. C#C.C/C=C/C(Cl)=C(\O)F; reaction energy +31.3 ± 0.7 kcal/mol; barrier 66.2 ± 0.7 kcal/mol  (loss of acetylene)
7. C#C.C=C/C=C(/Cl)C(O)F; reaction energy +29.6 ± 0.7 kcal/mol; barrier 70.9 ± 0.7 kcal/mol  (loss of acetylene)

Reactions of OS[C@]1(O)CON[C@@]1(O)F
1. F.O=C1NOCC1(O)SO; reaction energy +2.9 ± 0.7 kcal/mol; barrier 41.9 ± 0.7 kcal/mol  (loss of hydrogen fluoride)
2. O=C1CONC1(O)F.OS; reaction energy +19.8 ± 0.7 kcal/mol; barrier 48.8 ± 0.7 kcal/mol
3. O=C(F)NOCC(O)SO; reaction energy -2.5 ± 0.7 kcal/mol; barrier 78.8 ± 0.7 kcal/mol

Reactions of C=C/C(=C/C)C(=O)C=O
1. C=CC(C=C)=C(O)C=O; reaction energy -3.5 ± 0.4 kcal/mol; barrier 28.3 ± 0.4 kcal/mol  ([1,5] hydrogen shift)
2. CC1CC=C1C(=O)C=O; reaction energy +3.9 ± 0.4 kcal/mol; barrier 36.6 ± 0.4 kcal/mol  (ring closure (ring of 4))
3. C[C@H]1O[C@@H]2CC=C1C2=O; reaction energy +45.6 ± 0.4 kcal/mol; barrier 66.5 ± 0.5 kcal/mol
4. C=C=C1C(=O)COC1C; reaction energy +5.7 ± 0.4 kcal/mol; barrier 89.2 ± 0.5 kcal/mol

Reactions of C#CP(C)C=N.C=C(CO)CO
1. C=C(C/C(=C/O)CO)P(C)C=N; reaction energy -37.6 ± 0.8 kcal/mol; barrier 32.1 ± 0.9 kcal/mol  (addition)
2. C=C(CO)COC(=C)P(C)C=N; reaction energy -24.4 ± 0.8 kcal/mol; barrier 50.9 ± 0.8 kcal/mol  (addition)
3. C=C(CO)CO/C=C/P(C)C=N; reaction energy -29.6 ± 0.8 kcal/mol; barrier 50.9 ± 0.8 kcal/mol  (addition)

Reactions of CC=C=NC(N)N(C)N
1. CCC#N.CN(N)C=N; reaction energy -14.9 ± 0.6 kcal/mol; barrier 14.3 ± 0.6 kcal/mol
2. CC#C/N=C\N(C)N.N; reaction energy +18.0 ± 0.6 kcal/mol; barrier 50.6 ± 0.6 kcal/mol  (loss of ammonia)